Retro-[2+2] cycloaddition: 12 computed examples (gas phase, electronic energies; products apart; closed-shell steps only)

reaction energy, barrier in kJ/mol
C[C@]1(F)[C@@H](F)O[C@H]1N>>C/C(F)=C/N.O=CF  15 ± 2  128 ± 2
C=CN1COC1=C>>C=C=O.C=CN=C  13 ± 2  144 ± 2
O=CC1=COC1=S>>C#CC=O.O=C=S  -62 ± 2  190 ± 3
CN1C(C=S)CP1N>>C/N=P/N.C=CC=S  73 ± 2  206 ± 9
CC1(C)SNC12C=CC2>>CC(C)=S.N=C1C=CC1  12 ± 3  223 ± 9
C[C@H]([SiH3])C#C[C@@H]1CCS1>>C=C.CC([SiH3])C#CC=S  105 ± 3  252 ± 9
CC1CC(C)(C)N1>>C=CC.CC(C)=N  48 ± 2  253 ± 9
C[C@]1([SiH3])NC(=O)[C@@H]1F>>CC(=N)[SiH3].O=C=CF  200 ± 2  254 ± 2
NCP1OCC1O>>C=O.NC/P=C/O  124 ± 2  260 ± 2
CCC1(P)COC1>>C=C(P)CC.C=O  31 ± 2  271 ± 2
CCC[C@H]1C[C@H](C)N1>>C=CCCC.CC=N  53 ± 2  274 ± 9
N#CC#CCC1CCC1>>C=C.C=CCC#CC#N  100 ± 3  287 ± 9